Easiest reactions found, calculated (gas phase, electronic energies; reactants and products apart; from a machine-learned potential, ±0.6 kcal/mol)

Start: CC1(Cl)N=C1N.CC1=NC(Cl)C1

| product | barrier (kcal/mol) | reaction energy (kcal/mol) | kind |
|---|---|---|---|
| CC1(Cl)NC1=N.CC1=CC(Cl)N1 | 30.9 | 18.4 |  |
| C[C@]1(Cl)[C@H](N)N1[C@]1(C)CC(Cl)=N1 | 45.4 | -17.0 | addition |

Start: CC[Si@@H](C)[C@](N)(F)CC

| product | barrier (kcal/mol) | reaction energy (kcal/mol) | kind |
|---|---|---|---|
| C/C=C(\N)[SiH](C)CC.F | 37.0 | 12.8 | loss of hydrogen fluoride |
| CCC(=N)[SiH](C)CC.F | 39.6 | 13.9 | loss of hydrogen fluoride |
| CC/C(N)=[Si](/C)CC.F | 52.0 | 38.7 | loss of hydrogen fluoride |
| C/C=C(\F)[SiH](C)CC.N | 80.5 | 18.4 | loss of ammonia |
| C=C.CCC(N)(F)[SiH2]C | 86.8 | 33.6 | loss of ethylene |